Calculated reactions (gas phase, electronic energies; closed-shell steps only; machine-learned potential, ±0.6 kcal/mol)

Reactions of C=C[C@]1(C)SC[C@]1(C)N=O

| product | barrier (kcal/mol) | kind |
|---|---|---|
| C/C1=C/CO/N=C(/C)CS1 | 24.5 | [3,3] sigmatropic shift |
| C/C1=N/OC/C=C(\C)SC1 | 28.1 | [3,3] sigmatropic shift |
| C=C=C(C)SC/C(C)=N\O | 45.2 |  |

Reactions of CN[C@H]1N=CO[C@@H]1C

| product | barrier (kcal/mol) | kind |
|---|---|---|
| C#N.C/N=C/C(C)O | 55.6 | loss of hydrogen cyanide |
| C/N=C\C(C)OC=N | 63.0 |  |
| C/N=C/C(C)OC=N | 64.0 |  |
| CC/C(=N\C=O)NC | 64.2 |  |
| C=N.CC1C=NCO1 | 64.9 |  |
| C=CC(/N=C\O)NC | 67.6 |  |
| [C-]#[N+][C@H](NC)[C@@H](C)O | 76.9 |  |
| C=CC(NC)NC=O | 82.2 |  |
| CCO/C=N\C=N\C | 83.6 |  |